Calculated reactions (gas phase, electronic energies; closed-shell steps only)

Reactions of CCNC(C#CO)CN

| product | barrier (kcal/mol) | kind |
|---|---|---|
| CC[NH2+]C(C#C[O-])CN | 39 ± 1 | [1,5] hydrogen shift |
| CC[NH+]1C(O)=[C-]C1CN | 46 ± 1 | ring closure (ring of 4) |
| CCNC(C=C=O)CN | 62 ± 1 |  |
| C#CO.CC/N=C\CN | 71 ± 1 |  |
| CCNC1C=C(O)NC1 | 80 ± 1 |  |
| C.C=NC(C#CO)CN | 87 ± 2 | loss of methane |

Reactions of NSC(=C=O)[N-]C(=[SiH2])C=[NH2+]

| product | barrier (kcal/mol) | kind |
|---|---|---|
| N/C=C(\N=C1/SC1=O)[SiH2]N | 7 ± 2 |  |
| N=CC(=[SiH2])NC(=C=O)SN | 10 ± 2 | [1,4] hydrogen shift |

Reactions of CSC1=C(F)C1=S

| product | barrier (kcal/mol) | kind |
|---|---|---|
| CSC1=C(F)[C]S1 | 69 ± 2 | [1,2] shift of a group |
| CSSC1=C=C1F | 80 ± 2 | [1,3] shift of a group |
| C=[S+]C1=C([S-])C1F | 87 ± 2 | [1,4] hydrogen shift |

Reactions of C=C(C)N(CC)SC(=O)NC

| product | barrier (kcal/mol) | kind |
|---|---|---|
| CC[N+](S/C([O-])=N/C)=C(C)C | 33 ± 1 | [1,6] hydrogen shift |
| CC/N=C(\C)COC(=S)NC | 48 ± 1 | [3,3] sigmatropic shift |
| C.C#CN(CC)SC(=O)NC | 126 ± 1 | loss of methane |